Calculated reactions (electronic energies, gas phase; relative to separate molecules; closed-shell steps only; from a machine-learned potential, ±3 kJ/mol)

product, barrier (kJ/mol)

**C/C=N/C1NO1.CC(Br)C1=NC1**
CCN([C@H]1NO1)[C@@]1([C@H](C)Br)C=N1	129  (addition)

**CC#CC(C)(C)C(C)(F)CO**
C=C(CO)C(C)(C)C#CC.F	232  (loss of hydrogen fluoride)
CC#CC(C)(C)C1(C)CO1.F	243  (loss of hydrogen fluoride)
C/C=C1/OCC(C)(F)C1(C)C	268
C=C(F)CO.CC=C=C(C)C	280
C/C(F)=C\O.CC=C=C(C)C	301
CC1=CC(C)(C)C(C)(F)CO1	327
C=O.CC#CC(C)(C)C(C)F	409  (loss of formaldehyde)

**C/N=C(/C)CC(C)OC**
C=C(CC(C)OC)NC	265  ([1,3] hydrogen shift)

**NC1C(F)=C1Br**
N/C=C(/F)[C]Br	66  (ring opening)
N/C=C(/Br)[C]F	79  (ring opening)
F[C-]1[C@H]2[NH2+][C@@]12Br	243  (ring closure (ring of 3))

**CC1=C=CCN(O)C1C**
C/C=N\O.C=CC#CC	144  (retro-[4+2] cycloaddition)
CC1=C=CC=NC1C.O	269  (loss of water)

**CCS[C@](N)(O)[C@@H](C)Br**
CC(Br)C(N)=O.CCS	132
CCSC(=O)C(C)Br.N	147  (loss of ammonia)
CC(Br)C(=N)O.CCS	210
CCS/C(N)=C(/C)Br.O	245  (loss of water)
CCSC(=N)C(C)Br.O	248  (loss of water)
CCSC([NH3+])(O)[C-](C)Br	281  ([1,3] hydrogen shift)